Calculated relative energies of isomers, kcal/mol (electronic energies, gas phase; best shapes found; machine-learned potential, ±0.6 kcal/mol)

| isomer | energy |
|---|---|
| C#CC1CN=CS1 | 0 |
| C#CC1C=NCS1 | 4 |
| C#C/C=C(\S)N=C | 17 |
| C#C/C(S)=C/N=C | 18 |
| C#C[C@@H]1S[C@H]1N=C | 22 |
| C#C/C=[S+]\[CH-]N=C | 48 |

| isomer | energy |
|---|---|
| C[C@@H]1CC=N[Si@@H](C)O1 | 0 |
| C[C@@H]1CCN2C[Si@H]2O1 | 39 |
| C/C=C/CN1C[SiH]1O | 43 |
| C=CCCN1C[SiH]1O | 45 |
| C/C=C\CN1C[SiH]1O | 45 |
| [CH2-][N+]1=[SiH]OC(C)CC1 | 51 |
| [CH]N1CCC(C)O[SiH2]1 | 56 |
| CC(=O)CCN1C[SiH2]1 | 70 |

| isomer | energy |
|---|---|
| CC(C)=C/C(=C/CN)C(C)O | 0 |
| C=C(C)[C@@H]1[C@@H](CN)[C@H]1[C@@H](C)O | 4 |
| CC(C)[C@@H]1O[C@@H](C)/C1=C\CN | 7 |

| isomer | energy |
|---|---|
| CBN(C=S)CC | 0 |
| C/C=[N+](/B[S-])CC | 7 |
| CBS/C=N\CC | 15 |
| C[BH2-]/[S+]=C\N=C\C | 49 |